Isomers, calculated energies in kcal/mol (gas phase, no zero-point energy; best shapes found; ±0.7 kcal/mol)

| isomer | energy |
|---|---|
| C=C/C=C(\C)C(F)C(C)=O | 0 |
| C/C=C\C(C)=C(\F)C(C)=O | 1 |
| C=C(/C=C\C)C(F)C(C)=O | 4 |
| CC(=O)[C@H](F)[C@@]1(C)C=CC1 | 11 |
| C=C(C1CC1)C(F)C(C)=O | 11 |
| C=C[C@H]1C[C@H]1[C@@H](F)C(C)=O | 11 |
| C=C=C[C@]1(C)[C@H](F)[C@@]1(C)O | 38 |

---

| isomer | energy |
|---|---|
| N=CC1C=C(Br)N1 | 0 |
| N/C=C1\C=C(Br)N1 | 3 |
| N=CC(N)C#CBr | 10 |
| N=C(Br)C1=CC1N | 14 |
| N/C=C1\[CH-][NH+]=C1Br | 28 |
| N[C@H]1C2=C(Br)N[C@@H]21 | 53 |